Calculated reaction path (gas phase, electronic energies; machine-learned potential, ±0.4 kcal/mol)

NC1(N)C=CC1 → C=CC=C(N)N (ring opening)

Start (Å)
N -0.791 0.855 1.273
C 0.107 0.303 0.280
N 1.457 0.428 0.790
C -0.068 0.878 -1.113
C -0.392 -0.296 -1.668
C -0.296 -1.087 -0.378
H -1.723 0.478 1.170
H -0.467 0.647 2.208
H 2.120 0.229 0.053
H 1.617 -0.249 1.527
H 0.033 1.891 -1.477
H -0.641 -0.591 -2.677
H 0.476 -1.856 -0.339
H -1.237 -1.501 -0.012

Saddle point (Å), 25.9 kcal/mol above the start
N -0.677 1.060 1.371
C 0.112 0.511 0.381
N 1.466 0.426 0.776
C -0.222 0.783 -1.006
C -0.204 -0.432 -1.625
C -0.299 -1.420 -0.593
H -1.667 0.918 1.283
H -0.324 1.043 2.311
H 2.039 0.198 -0.022
H 1.609 -0.276 1.489
H -0.538 1.754 -1.369
H -0.096 -0.620 -2.688
H 0.199 -2.383 -0.669
H -1.205 -1.432 -0.004

Product (Å), -17.1 kcal/mol from the start
N -0.518 1.897 1.216
C -0.043 0.796 0.512
N 1.034 0.174 1.132
C -0.505 0.489 -0.721
C -0.106 -0.648 -1.540
C 0.252 -1.881 -1.148
H -1.504 2.066 1.130
H -0.176 1.988 2.155
H 1.411 -0.586 0.589
H 0.871 -0.101 2.087
H -1.170 1.209 -1.178
H -0.122 -0.462 -2.609
H 0.536 -2.624 -1.877
H 0.234 -2.190 -0.112

Bond lengths, start to saddle to product (Å; atoms in order): C2-C6 1.59, 2.20, 3.16